Calculated reactions, lowest barriers found (electronic energies, gas phase; reactants and products apart; closed-shell steps only)

From C=C(OCC)C(C)C
1. C=C.CC(=O)C(C)C; barrier 211 ± 1 kJ/mol, energy change 33 ± 1 kJ/mol
2. C=C.C=C(O)C(C)C; barrier 298 ± 1 kJ/mol, energy change 79 ± 1 kJ/mol
3. CCCC(=O)C(C)C; barrier 318 ± 1 kJ/mol, energy change -76 ± 1 kJ/mol
4. C#CC(C)C.CCO; barrier 340 ± 1 kJ/mol, energy change 146 ± 1 kJ/mol
5. C=CC(C)C.CC=O; barrier 438 ± 8 kJ/mol, energy change 49 ± 1 kJ/mol

* * *

From N[C@@]12C[C@@H](O)[C@]1(C=O)C2
1. C=C(N)C/C(C=O)=C/O; barrier 100 ± 3 kJ/mol, energy change -87 ± 3 kJ/mol
2. NC1=CC(O)/C(=C\O)C1; barrier 146 ± 3 kJ/mol, energy change -96 ± 3 kJ/mol
3. NC1(CC=O)C/C1=C/O; barrier 154 ± 3 kJ/mol, energy change 56 ± 3 kJ/mol
4. N=C1C/C(=C/O)C(O)C1; barrier 162 ± 3 kJ/mol, energy change -86 ± 3 kJ/mol
5. CC1(N)CC1(C=O)C=O; barrier 340 ± 3 kJ/mol, energy change -51 ± 3 kJ/mol

* * *

From CO[C@@H](C)[C@](C)(F)N(C)C
1. C=CC(C)(F)N(C)C.CO; barrier 302 ± 3 kJ/mol, energy change 69 ± 3 kJ/mol
2. CO[C@](C)(F)[C@@H](C)N(C)C; barrier 349 ± 3 kJ/mol, energy change -4 ± 3 kJ/mol
3. C.[CH]N(C)[C@@](C)(F)[C@H](C)O; barrier 411 ± 3 kJ/mol, energy change 141 ± 3 kJ/mol

* * *

From C=C=CSC.CC(CO)NS
1. C=C(CSC)SNC(C)CO; barrier 163 ± 3 kJ/mol, energy change -145 ± 3 kJ/mol
2. CS/C=C(\C)OCC(C)NS; barrier 224 ± 3 kJ/mol, energy change -133 ± 3 kJ/mol